[1,4] hydrogen shift, calculated barrier and reaction energy (gas phase, no zero-point energy; closed-shell steps only; from a machine-learned potential)

(barrier, reaction energy; eV)
CC(N)/C(N=S)=N\C#N>>CC(=[NH2+])/C(N=C=[N-])=N\S  0.97 ± 0.09  -0.03 ± 0.09
CP[C@@H]1N=C(C)[C@@H](C)[Si@H]1S>>CP[C@@H]1[NH+]=C(C)[C@@H](C)[Si@H]1[S-]  1.59 ± 0.03  0.32 ± 0.03
C=C=CSN/C=C/N>>C=CC=S=N/C=C/N  1.78 ± 0.03  -0.10 ± 0.02
CC#CN(S)CN>>CC=C=[N+]([S-])CN  1.79 ± 0.02  -0.01 ± 0.02
C=C(C)/C(P)=C/NC>>C/[NH+]=C/C([PH-])=C(C)C  1.86 ± 0.02  1.07 ± 0.09
C=C1SCC=CC1=O>>Cc1[s+]cccc1[O-]  3.19 ± 0.02  -0.05 ± 0.02
N=C1CCC(=S)C1Cl>>[NH2+]=C1CC=C([S-])C1Cl  3.20 ± 0.02  1.19 ± 0.02
CC1=CN(O)CC(C)(C)O1>>CC1C=[N+]([O-])CC(C)(C)O1  3.33 ± 0.03  0.09 ± 0.03
CS/C(O)=C1/CCO1>>CSC(O)C1=[O+][CH-]C1  3.55 ± 0.02  2.19 ± 0.02